[1,3] hydrogen shift, calculated reaction energy and barrier (gas phase, no zero-point energy; closed-shell steps only; from a machine-learned potential, ±0.8 kcal/mol)

(reaction energy, barrier; kcal/mol)
- OC(=S)NC(P)C=S → O=C(S)NC(P)C=S: -2.1, 29.1
- COC(=O)[C@H]1C(=O)NC(=O)[C@H]1Br → COC(=O)[C@H]1C(O)=NC(=O)[C@H]1Br: +14.8, 54.4
- O=C1NC(=O)[C@H](B(O)O)[C@H]1CCl → O=C1N=C(O)[C@H](CCl)[C@H]1B(O)O: +16.3, 54.9
- CSC(F)=C=C(F)C(C)=S → C=C(S)C(F)=C=C(F)SC: +2.5, 61.1
- CC(=O)/C(C)=N/N(C)CBr → C=C(O)/C(C)=N/N(C)CBr: +7.1, 71.0
- C=C[C@H]1C(=O)NC(=O)[C@H]1P(C)C → C=CC1=C(O)NC(=O)C1P(C)C: +15.2, 80.3